Computed reactant, transition state and product (gas phase, electronic energies; machine-learned potential, ±0.5 kcal/mol)

FC#CC1=C(F)CO1 → C=C(F)C(=O)C#CF (ring opening)

10
reactant, positions in Å
F 1.63 3.71 -0.90
C 1.14 2.56 -0.64
C 0.68 1.48 -0.38
C 0.14 0.21 -0.10
C -0.80 -0.38 0.64
F -1.71 0.00 1.51
C -0.40 -1.71 0.09
O 0.61 -0.98 -0.69
H -1.11 -2.21 -0.57
H 0.08 -2.41 0.77

10
transition state, 28.8 kcal/mol above the reactant
F 3.65 1.89 -0.12
C 2.54 1.27 -0.01
C 1.49 0.70 0.10
C 0.27 -0.02 0.23
C -0.60 -0.52 -0.69
F -0.48 -0.85 -1.97
C -1.76 -0.70 0.12
O -0.33 -0.21 1.39
H -2.36 -1.61 0.08
H -2.24 0.16 0.57

10
product, -30.4 kcal/mol relative to the reactant
F 3.66 1.48 -0.80
C 2.54 1.07 -0.35
C 1.49 0.70 0.09
C 0.22 0.26 0.63
C -0.71 -0.41 -0.33
F -0.22 -0.53 -1.57
C -1.92 -0.85 -0.01
O -0.09 0.42 1.79
H -2.55 -1.32 -0.74
H -2.25 -0.72 1.01

Bond lengths, start to saddle to product (Å; atoms in order): C7–O8 1.47, 1.97, 2.86


C=C/C(F)=N\[SiH3] → C/C=C(/F)N=[SiH2] ([1,5] hydrogen shift)

12
reactant, positions in Å
C -1.18 0.20 -1.30
C -1.57 0.06 -0.03
C -0.70 -0.51 1.01
F -1.47 -1.10 1.96
N 0.53 -0.54 1.15
Si 1.83 0.17 0.26
H -1.85 0.62 -2.04
H -0.21 -0.12 -1.63
H -2.57 0.33 0.29
H 2.94 0.40 1.19
H 1.44 1.46 -0.37
H 2.25 -0.77 -0.80

12
transition state, 33.7 kcal/mol above the reactant
C -0.68 0.38 -1.10
C -1.44 -0.03 0.02
C -0.75 -0.63 1.08
F -1.49 -1.06 2.10
N 0.53 -0.63 1.24
Si 1.65 0.07 0.22
H -1.14 1.09 -1.78
H -0.13 -0.39 -1.63
H -2.41 0.41 0.24
H 2.81 0.64 0.92
H 0.41 1.00 -0.62
H 2.07 -0.65 -0.99

12
product, +21.7 kcal/mol relative to the reactant
C -0.79 0.37 -1.25
C -1.44 0.01 0.05
C -0.71 -0.30 1.13
F -1.37 -0.62 2.27
N 0.63 -0.35 1.26
Si 2.00 -0.15 0.50
H -1.53 0.59 -2.01
H -0.16 -0.45 -1.62
H -2.51 -0.01 0.14
H 3.23 -0.37 1.26
H -0.14 1.24 -1.14
H 2.22 0.23 -0.90

Bond lengths, start to saddle to product (Å; atoms in order): Si6–H11 1.48, 1.76, 3.03; C1–H11 3.05, 1.34, 1.09